Calculated reactions, lowest barriers found (electronic energies, gas phase; products apart; from a machine-learned potential, ±2 kJ/mol)

# C#C[C@@H](CC)[C@H](S)Cl
- C#CC(C=S)CC.Cl: energy change 68 kJ/mol, activation energy 185 kJ/mol
- C=C=CCC.S=CCl: energy change 88 kJ/mol, activation energy 200 kJ/mol
- C#C/C(=C/S)CC.Cl: energy change 50 kJ/mol, activation energy 210 kJ/mol
- C=C.C=C=CC(S)Cl: energy change 114 kJ/mol, activation energy 251 kJ/mol
- C#CCCC.S=CCl: energy change 91 kJ/mol, activation energy 345 kJ/mol
# N/C(C(=O)Cl)=C(/N)[SiH](N)O
- Cl.N=C(C(N)=C=O)[SiH](N)O: energy change 154 kJ/mol, activation energy 135 kJ/mol
- N[C@@H](C(=O)Cl)[C@]1(N)N[Si@@H]1O: energy change 176 kJ/mol, activation energy 268 kJ/mol
- N=C1[C@@](N)([Si@@H](N)O)[C@]1(O)Cl: energy change 218 kJ/mol, activation energy 273 kJ/mol